Easiest reactions found, calculated (electronic energies, gas phase; reactants and products apart; from a machine-learned potential, ±0.4 kcal/mol)

From CN.CN=[N+]=[N-]
* C/N=N/[N-][NH2+]C, barrier 24.3 kcal/mol   ΔE 22.8 kcal/mol  (addition)
* C[N-][NH2+]C.N#N, barrier 40.2 kcal/mol   ΔE -5.1 kcal/mol  (substitution at nitrogen)
* CN[N+](=[N-])NC, barrier 51.0 kcal/mol   ΔE 26.2 kcal/mol  (addition)
* C/N=[N+](/[NH-])NC, barrier 69.0 kcal/mol   ΔE 24.4 kcal/mol  (addition)


From C=COC.CCCN
* CCCNC(C)OC, barrier 51.2 kcal/mol   ΔE -20.4 kcal/mol  (addition)
* CCC(N)CCOC, barrier 96.7 kcal/mol   ΔE -21.5 kcal/mol  (addition)
* C=CCCCN.CO, barrier 102.4 kcal/mol   ΔE -2.6 kcal/mol